Isomers by computed energy, kJ/mol (gas phase, no zero-point energy; best shapes found; from a machine-learned potential)

NC(=O)C1CC(=O)CC(O)=N1  0
CC(=O)CC1(O)N=CC(=O)N1  52 ± 3
CC(=O)CC(=O)/N=C\C(N)=O  75 ± 3
CC(=O)C/C(O)=N/C1NC1=O  230 ± 3

---

C/C=C/c1cccc(C(C)=O)c1  0
C=CCc1cccc(C(C)=O)c1  19 ± 2
CC(=O)c1cccc(C2CC2)c1  38 ± 2

---

ClC[C@]12C=C[C@H](C=N1)CC2  0
C=CC1=NC=CC(CCl)C1  43 ± 3
ClC[C@]12C[C@@H]3C=CN1[C@H]2C3  55 ± 3
C=CC1C=CN=C(CCl)C1  59 ± 3
C=CC1(CCl)C=CC=CN1  65 ± 3
C=CC1(CCl)CC=CC=N1  66 ± 3
C[C@H]1[C@H]2C=C[C@]1(CCl)N=C2  67 ± 3
C=CC1C=NC(CCl)=CC1  67 ± 3
C=C/C=C\N=C(\C=C)CCl  128 ± 3

---

C=C(C)C/N=C/NBC  0
C=C(C)C/N=C\NBC  10 ± 3
C=C(C)CN=C=[NH+][BH2-]C  191 ± 3

---

CS/C=N\C(=O)CS(C)(=O)=O  0
CS/C=N\C(O)=C/S(C)(=O)=O  53 ± 3
CS/C=[NH+]\C(=O)C=S(C)(=O)[O-]  53 ± 3
C=S1(=O)CC(=O)NC(SC)O1  140 ± 3
CS/C=N\C(=O)C=S(C)(=O)O  149 ± 3
C=S(C)(=O)OC(=O)/N=C\SC  175 ± 3
C=S(=O)(O)CC(=O)/N=C\SC  179 ± 3
C=S(C)(=O)OC(N=C=O)SC  182 ± 3
C=S1(=O)CC(O)(/N=C\SC)O1  250 ± 3

---

COCCN1CN(C)CC1=O  0
COC/C=N/C(=O)CN(C)C  102 ± 3
COC/C=N/C(O)=C\N(C)C  156 ± 3

---

C/N=C(\N)CCC=N  0
CC(=N)N(C)C1CN1  96 ± 2
C=C(N)N(C)C1CN1  136 ± 2
C=C(N)N(C)/C=[NH+]\[CH2-]  220 ± 2

---

C=CC(=N)OC(=O)Cl  0
C=C(C=N)OC(=O)Cl  33 ± 2
O=C(Cl)NC1CC1=O  70 ± 2
O=C(Cl)O[C@]12C[C@H]1N2  219 ± 2

---

C=CC(C)c1ccc(C(N)=O)cc1  0
NC(=O)c1ccc(C2CCC2)cc1  15 ± 4
N=C1OC12C=CC(C1CCC1)=CC2  299 ± 4

---

C#CC1=CC=CC1  0
C#CC1=CCC=C1  5 ± 1
C#CC1=CC(=C)C1  116 ± 1
C#CC1C=CC1=C  140 ± 1
C#CC1=C[C@H]2C[C@@H]12  196 ± 1
C1=CCC2C=CC=12  288 ± 1